Computed activation energies (electronic energies, gas phase; relative to separate molecules; closed-shell steps only)

Reactions of NC#CC(=O)O.S=C=C=CCl

| product | barrier (eV) | kind |
|---|---|---|
| NC(=C=C([O-])O)/C(C#[S+])=C\Cl | 0.73 ± 0.03 | addition |
| N=C=C=C(O)OS[C]/C=C\Cl | 0.91 ± 0.03 | addition |

Reactions of O=C(O)C1C=C1Br

| product | barrier (eV) | kind |
|---|---|---|
| O=C(O)/C=C/[C]Br | 1.50 ± 0.02 | ring opening |
| BrC1=CC1.O=C=O | 1.78 ± 0.02 | loss of carbon dioxide |
| O=C(O)C=C=CBr | 2.00 ± 0.09 |  |
| OC(O)=C1C=C1Br | 3.49 ± 0.02 | [1,3] hydrogen shift |

Reactions of CCCC(F)(CC)CO

| product | barrier (eV) | kind |
|---|---|---|
| CCC/C(=C/O)CC.F | 2.67 ± 0.03 | loss of hydrogen fluoride |
| CC/C=C(/CC)CO.F | 2.67 ± 0.03 | loss of hydrogen fluoride |
| C/C=C(\CO)CCC.F | 2.68 ± 0.03 | loss of hydrogen fluoride |
| CCC/C(=C\O)CC.F | 2.73 ± 0.03 | loss of hydrogen fluoride |

Reactions of Clc1ccc(CSCC2CC2)cc1

| product | barrier (eV) | kind |
|---|---|---|
| C=C1C=CC(Cl)=CC1.S=CC1CC1 | 2.58 ± 0.04 |  |
| C=CCCSCc1ccc(Cl)cc1 | 3.02 ± 0.04 |  |
| CC/C=C/SCc1ccc(Cl)cc1 | 3.19 ± 0.10 |  |

Reactions of C=C(N)OCN.CC#CSN

| product | barrier (eV) | kind |
|---|---|---|
| C/C=C(/CC(=N)OCN)SN | 1.11 ± 0.03 | addition |

Reactions of CS(=O)C1=CC1c1ccc(Cl)cc1

| product | barrier (eV) | kind |
|---|---|---|
| [CH2-][S+](O)C1=CC1c1ccc(Cl)cc1 | 2.24 ± 0.04 | [1,3] hydrogen shift |